Easiest reactions found, calculated (gas phase, electronic energies; products apart; from a machine-learned potential, ±0.03 eV)

C#CS/C(C)=C\C

| product | reaction energy (eV) | barrier (eV) |
|---|---|---|
| C#C.C=CC(C)=S | 0.87 | 2.27 |
| C=C=CC.C=C=S | 0.99 | 2.44 |
| C#CS.C=C=CC | 1.67 | 3.29 |

* * *

CC[C@@H](C)C(=O)C[C@H](N)O

| product | reaction energy (eV) | barrier (eV) |
|---|---|---|
| C=C(O)C(C)CC.NC=O | 0.56 | 1.64 |
| CCC(C)C(=O)CC=O.N | 0.61 | 1.97 |
| C=C(O)C(C)CC.N=CO | 1.02 | 2.07 |
| CCC(C)C(=O)CC=N.O | 0.68 | 2.55 |